Calculated reactions (gas phase, no zero-point energy; closed-shell steps only; from a machine-learned potential, ±0.6 kcal/mol)

reactant: C[C@@H]1C[NH:2]C(=[CH2:1])[C@@H]1F
product: C[C@@H]1C[N:2]=C([CH3:1])[C@@H]1F
bonds: broken N2–H3; formed C1–H3
reaction energy: -7 kcal/mol
barrier: 67 kcal/mol